Easiest reactions found, calculated (gas phase, no zero-point energy; reactants and products apart; closed-shell steps only)

reaction, barrier, reaction energy (kJ/mol)
CCO.O=C[SiH3] -> CCOC(O)[SiH3] | 130 ± 2 | -69 ± 2
CCO.O=C[SiH3] -> CCO[SiH2]C=O.[H][H] | 134 ± 2 | -80 ± 2
CCO.O=C[SiH3] -> C=O.CCO[SiH3] | 144 ± 2 | -112 ± 2
CCO.O=C[SiH3] -> OCCC(O)[SiH3] | 313 ± 2 | -85 ± 2
CNCNC=O.NCPO -> CNCNCO.NCP=O | 121 ± 3 | +92 ± 3
CNCNC=O.NCPO -> CNCNC(O)P(O)CN | 196 ± 3 | -2 ± 3
CNCNC=O.NCPO -> CNCNCOP(O)CN | 199 ± 3 | -83 ± 3
CNCNC=O.NCPO -> CNCN.O=CNCPO | 201 ± 3 | +3 ± 3
CNCNC=O.NCPO -> CN(CNC=O)CPO.N | 349 ± 3 | -10 ± 3
CNOC(=O)C1CC1 -> C=N.O=C(O)C1CC1 | 182 ± 2 | -81 ± 2
CNOC(=O)C1CC1 -> CN1OC1(O)C1CC1 | 285 ± 3 | +104 ± 2
CNOC(=O)C1CC1 -> CC(=O)C1CC1.N=O | 451 ± 2 | +156 ± 9